Calculated reactions (electronic energies, gas phase; reactants and products apart; closed-shell steps only; machine-learned potential)

reactant: O=C(O)[CH2:3][N+:2]#[C-:1]
product: O=C(O)[CH2:3][C:1]#[N:2]
bonds: broken N2-C3; formed C1-C3
reaction energy: -1.02 ± 0.02 eV
barrier: 1.73 ± 0.02 eV

reactant: O=C(C[N+]#[C-:1])[OH:2]
product: O=C1CN=[CH:1][O:2]1
bonds: broken O2-H3; formed C1-O2, C1-H3
reaction energy: -0.70 ± 0.02 eV
barrier: 2.14 ± 0.02 eV

reactant: O=C(O)[CH2:2][N+]#[C-:1]
product: O=C(O)[CH:2]1N=[CH:1]1
bonds: broken C2-H3; formed C1-C2, C1-H3
reaction energy: +0.69 ± 0.02 eV
barrier: 2.57 ± 0.02 eV

reactant: O=[C:3](O)[CH2:2][N+]#[C-:1]
product: O=[C:3](O)[C:1]1=N[CH2:2]1
bonds: broken C2-C3; formed C1-C2, C1-C3
reaction energy: +0.93 ± 0.02 eV
barrier: 2.78 ± 0.02 eV

reactant: O=[C:4]([CH2:3][N+:2]#[C-:1])[OH:5]
product: O=[C:4]=[CH2:3].[C:1](#[N:2])[OH:5]
bonds: broken N2-C3, C4-O5; formed C1-O5
reaction energy: +1.23 ± 0.02 eV
barrier: 3.33 ± 0.02 eV

reactant: C1=[CH:2]C[CH:3]=C1.ClCCC[CH3:1]
product: ClCCC[CH2:1][CH:2]1C=C[CH2:3]C1
bonds: broken C1-H4; formed C1-C2, H4-C3
reaction energy: -0.79 ± 0.03 eV
barrier: 2.59 ± 0.03 eV

reactant: C1=C[CH:2]=[CH:3]C1.CCC[CH2:1]Cl
product: CCC[CH:1](Cl)[CH:3]1CC=C[CH2:2]1
bonds: broken C1-H4; formed C1-C3, H4-C2
reaction energy: -0.93 ± 0.03 eV
barrier: 3.84 ± 0.03 eV

reactant: C1=C[CH:2]=[CH:3]C1.ClCCC[CH3:1]
product: ClCCC[CH2:1][CH:3]1CC=C[CH2:2]1
bonds: broken C1-H4; formed C1-C3, H4-C2
reaction energy: -0.80 ± 0.03 eV
barrier: 3.96 ± 0.03 eV

reactant: C1=C[CH:3]=[CH:2]C1.CC[CH2:1]CCl
product: CC[C@H:1](CCl)[C@H:3]1C=CC[CH2:2]1
bonds: broken C1-H4; formed C1-C3, H4-C2
reaction energy: -0.82 ± 0.03 eV
barrier: 4.03 ± 0.04 eV

reactant: CC([CH2:3][CH2:1][CH:2](Cl)CO)=[O:4]
product: CC(=[CH2:3])[OH:4].OC[C:2](Cl)=[CH2:1]
bonds: broken C1-C3, C2-H5; formed O4-H5
reaction energy: +1.64 ± 0.03 eV
barrier: 2.99 ± 0.03 eV

reactant: OCC(Cl)CCC([CH3:1])=[O:2]
product: OCC(Cl)CCC(=[CH2:1])[OH:2]
bonds: broken C1-H3; formed O2-H3
reaction energy: +0.57 ± 0.03 eV
barrier: 3.06 ± 0.03 eV

reactant: CC([CH2:1]CC(Cl)CO)=[O:2]
product: C/C(=[CH:1]/CC(Cl)CO)[OH:2]
bonds: broken C1-H3; formed O2-H3
reaction energy: +0.47 ± 0.03 eV
barrier: 3.20 ± 0.03 eV

reactant: C[C:2](=O)[CH2:1]CC(Cl)C[OH:3]
product: C[C:2](=O)[O:3]CC(Cl)C[CH3:1]
bonds: broken C1-C2, O3-H4; formed C1-H4, C2-O3
reaction energy: -0.42 ± 0.03 eV
barrier: 3.23 ± 0.03 eV

reactant: CC(=O)CC[CH:1](Cl)[CH2:2][OH:3]
product: CC(=O)CC[CH2:1]Cl.[CH2:2]=[O:3]
bonds: broken C1-C2, O3-H4; formed C1-H4
reaction energy: +0.95 ± 0.03 eV
barrier: 4.32 ± 0.03 eV

reactant: BNC(=C/[NH2:1])/C(Br)=[N:2]/C#N
product: BN/C(C=[NH:1])=C(\Br)[NH:2]C#N
bonds: broken N1-H3; formed N2-H3
reaction energy: +0.41 ± 0.03 eV
barrier: 0.54 ± 0.03 eV

reactant: N#C/N=[C:2](/C(=C\N)N[BH2:1])[Br:3]
product: N#C/N=[CH:2]/C(=C\N)N[BH:1][Br:3]
bonds: broken B1-H4, C2-Br3; formed B1-Br3, C2-H4
reaction energy: -1.29 ± 0.03 eV
barrier: 2.21 ± 0.03 eV

reactant: N#C/[N:3]=C(Br)/C(N[BH2:1])=[CH:2]\N
product: N#C[N:3]1C(Br)=C([CH2:2]N)N[BH:1]1
bonds: broken B1-H4; formed B1-N3, C2-H4
reaction energy: -1.44 ± 0.03 eV
barrier: 2.87 ± 0.03 eV

reactant: B/C(=N/C(F)=[O:2])[CH3:1]
product: BC(/N=C(/F)[OH:2])=[CH2:1]
bonds: broken C1-H3; formed O2-H3
reaction energy: +0.41 ± 0.02 eV
barrier: 1.49 ± 0.02 eV

reactant: O=C(F)/N=[C:2](/[BH2:1])[CH3:3]
product: O=C(F)/N=[CH:2]\[CH2:3][BH2:1]
bonds: broken B1-C2, C3-H4; formed B1-C3, C2-H4
reaction energy: -0.08 ± 0.02 eV
barrier: 2.82 ± 0.03 eV

reactant: ClCC[C:1]#[CH:2].[O+](=[O:3])[O-:4]
product: ClCC[C:1]1=[CH:2][O:3]O[O:4]1
bonds: formed C1-O4, C2-O3
reaction energy: -2.73 ± 0.02 eV
barrier: 0.34 ± 0.03 eV

reactant: C#CC[CH2:1]Cl.[O+](=[O:2])[O-:3]
product: C#CC[CH:1](Cl)[O:2]O[OH:3]
bonds: broken C1-H4; formed C1-O2, H4-O3
reaction energy: -1.90 ± 0.02 eV
barrier: 1.16 ± 0.09 eV